Lowest calculated barriers found (gas phase, no zero-point energy; products apart; machine-learned potential)

**CC1=CCCC[C@@H]1[C@@H](S)Br**
→ Br.CC1=CCCCC1C=S: ΔE 73 ± 3 kJ/mol   activation energy 153 ± 3 kJ/mol  (loss of hydrogen bromide)
→ CC1=CCCCC1.S=CBr: ΔE 97 ± 3 kJ/mol   activation energy 171 ± 3 kJ/mol
→ Br.CC1=CCCC/C1=C\S: ΔE 49 ± 3 kJ/mol   activation energy 172 ± 3 kJ/mol  (loss of hydrogen bromide)
→ C[C@@]12CCCC[C@@H]1[C@H](Br)S2: ΔE -12 ± 3 kJ/mol   activation energy 200 ± 9 kJ/mol
→ C=C[C@@H]([C@H](C)C=C)[C@@H](S)Br: ΔE 105 ± 3 kJ/mol   activation energy 391 ± 3 kJ/mol